Retro-[4+2] cycloaddition, calculated barrier and reaction energy (gas phase, no zero-point energy; products apart; closed-shell steps only)

barrier, reaction energy in kJ/mol
COOC1(C)C=C(C)OOC1 | C=O.COO/C(C)=C/C(C)=O | 60 ± 2 | -146 ± 2
CC1=C2NCC(O)N1O2 | C=CO.CC1=NOC1=N | 75 ± 3 | -164 ± 3
CCC1OC(CO)=C=CS1 | C#CC(=O)CO.CCC=S | 88 ± 3 | +25 ± 3
CSC1=C2COC(=O)C21 | C=C1C=C1SC.O=C=O | 118 ± 3 | -50 ± 3
CC1=CC(C)C(=O)SN1C | C/C=C/C(C)=N/C.O=C=S | 142 ± 3 | -21 ± 3
COC1=C(C2NC=CCO2)C1 | C=CC=N.COC1=C(C=O)C1 | 164 ± 3 | +62 ± 3
NCC1=N[C@@H]2CC[C@H]1ON2 | N=O.NCC1=CCCC=N1 | 208 ± 3 | +156 ± 9
CC1=C(C#N)C(F)COC1 | C=C(C)/C(C#N)=C/F.C=O | 249 ± 3 | +139 ± 3
CC1=C[C@H]2CC[C@]1(Br)CC2 | C=C.CC1=C(Br)CCC=C1 | 254 ± 3 | +162 ± 3
CB1C=COC(Cl)S1 | CB=CC=O.S=CCl | 270 ± 2 | +284 ± 2